Calculated barriers (gas phase, no zero-point energy; closed-shell steps only)

CC(S)C(=O)OC=S

| product | barrier (kcal/mol) | kind |
|---|---|---|
| CC(S)C(=O)SC=O | 17.9 ± 0.6 | [1,3] shift of a group |
| C[C@@H]1S[C@@H](S)OC1=O | 32.2 ± 0.6 |  |
| CC(S)=C=O.O=CS | 39.7 ± 0.6 |  |
| C[C@@H]1S[C@@]1(O)OC=S | 41.8 ± 0.6 |  |
| CC1SC1=O.OC=S | 47.2 ± 0.6 |  |
| O=C1O[C@@H](S)C[C@@H]1S | 73.4 ± 0.6 |  |
| C/C(S)=C(\O)OC=S | 77.1 ± 0.6 | [1,3] hydrogen shift |

NC1CCCC12CCC2

| product | barrier (kcal/mol) | kind |
|---|---|---|
| C=C.C=C1CCCC1N | 65.4 ± 2.1 | retro-[2+2] cycloaddition |
| CCCC1(C=N)CCC1 | 96.5 ± 0.6 |  |
| N=CCCCC1CCC1 | 97.8 ± 0.7 |  |
| CCCC1=C(N)CCC1 | 100.0 ± 0.6 |  |

CC/C(C)=C(/N)C(C)=S

| product | barrier (kcal/mol) | kind |
|---|---|---|
| C=C([S-])C(=[NH2+])C(C)CC | 48.8 ± 0.6 | [1,4] hydrogen shift |
| C.C/C=C(/C)C(N)=C=S | 87.1 ± 0.6 | loss of methane |